Calculated reactions and barriers (gas phase, no zero-point energy; products apart; from a machine-learned potential, ±0.6 kcal/mol)

C[O:3][CH:1](C(=O)CCF)[OH:2] → C[OH:3].O=C(CCF)[CH:1]=[O:2] (loss of methanol): broken C1–O3, O2–H4; formed O3–H4; Ea = 50 kcal/mol, ΔE = 18 kcal/mol

O[CH:1](C(CCF)=[O:2])[O:3][CH3:4] → O/[CH:1]=C(\CCF)[OH:2].[O:3]=[CH2:4] (loss of formaldehyde): broken C1–O3, C4–H5; formed O2–H5; Ea = 63 kcal/mol, ΔE = 29 kcal/mol

COC(O)C(=O)[CH2:1][CH2:2][F:3] → COC(O)C(=O)[CH:1]=[CH2:2].[FH:3] (loss of hydrogen fluoride): broken C1–H4, C2–F3; formed F3–H4; Ea = 66 kcal/mol, ΔE = 12 kcal/mol

COC(O)C(=[O:1])[CH2:2]CF → COC(O)/C([OH:1])=[CH:2]\CF ([1,3] hydrogen shift): broken C2–H3; formed O1–H3; Ea = 74 kcal/mol, ΔE = 14 kcal/mol